[1,3] hydrogen shift: 12 computed examples (electronic energies, gas phase; closed-shell steps only; from a machine-learned potential)

(barrier, reaction energy; kJ/mol)
CCO/C(S)=C\ON → CC[OH+]/C([S-])=C\ON: 163 ± 2, 134 ± 2
C=NOC(=S)PC → C=NO/C(S)=P\C: 171 ± 2, 42 ± 2
C=C(P)C1CNNC1=O → CC(=P)C1CNNC1=O: 284 ± 3, -12 ± 3
C#CCCC(C)=O → C#CC/C=C(\C)O: 288 ± 1, 53 ± 1
CCC#CCC(N)=O → CCC#C/C=C(\N)O: 260 ± 2, 74 ± 2
C=C(NN)[SiH2]CCCl → C/C(=N/N)[SiH2]CCCl: 243 ± 2, -32 ± 2
CC(C)CC#CC(N)=O → CC(C)CC#CC(=N)O: 192 ± 3, 46 ± 3
CC(=O)NCC#C[SiH3] → C=C(O)NCC#C[SiH3]: 282 ± 2, 103 ± 2
CC(=O)CC(C)(O)Br → C=C(O)CC(C)(O)Br: 311 ± 2, 54 ± 2
CS(=O)(=O)C#CCC1CCC1 → C=S(=O)(O)C#CCC1CCC1: 268 ± 3, 198 ± 3
N=C1PCCC1=O → N=C1PCC=C1O: 308 ± 2, -4 ± 2
CCC(O)(CC)C(C)=O → C=C(O)C(O)(CC)CC: 284 ± 2, 51 ± 2